Computed reactant, transition state and product (gas phase, electronic energies; from a machine-learned potential, ±3 kJ/mol)

C=C(S)C(=N)C(C)C=N → C=C([S-])C(=[NH2+])C(C)C=N ([1,4] hydrogen shift)

Start (Å)
C 0.82 -1.94 -0.41
C -0.03 -1.66 0.59
S -0.52 -2.96 1.68
C -0.58 -0.30 0.86
N -1.29 -0.15 1.91
C -0.33 0.87 -0.10
C -0.86 0.64 -1.51
C 1.11 1.32 -0.09
N 1.40 2.46 0.38
H 1.14 -1.19 -1.11
H 1.21 -2.94 -0.53
H -1.23 -2.15 2.48
H -1.60 0.82 2.01
H -0.88 1.71 0.33
H -0.28 -0.09 -2.08
H -0.85 1.58 -2.06
H -1.89 0.28 -1.47
H 1.86 0.65 -0.52
H 2.40 2.64 0.30

Saddle point (Å), 49 kJ/mol above the start
C 0.47 -2.13 -0.64
C -0.16 -1.78 0.50
S -0.58 -2.84 1.81
C -0.55 -0.36 0.76
N -1.08 -0.20 1.92
C -0.32 0.84 -0.13
C -0.65 0.70 -1.61
C 1.10 1.32 0.09
N 1.32 2.35 0.79
H 0.69 -1.42 -1.42
H 0.77 -3.16 -0.80
H -1.08 -1.36 2.39
H -1.35 0.72 2.22
H -0.95 1.63 0.29
H 0.18 0.29 -2.18
H -0.87 1.68 -2.02
H -1.52 0.06 -1.77
H 1.88 0.72 -0.39
H 2.31 2.54 0.85

Product (Å), +36 kJ/mol from the start
C 0.85 -1.97 -0.47
C 0.00 -1.77 0.57
S -0.49 -2.95 1.73
C -0.54 -0.41 0.76
N -1.27 -0.27 1.82
C -0.33 0.81 -0.10
C -0.87 0.65 -1.52
C 1.12 1.26 -0.07
N 1.42 2.29 0.62
H 1.10 -1.20 -1.18
H 1.30 -2.94 -0.62
H -1.36 -1.18 2.35
H -1.67 0.61 2.09
H -0.88 1.62 0.38
H -0.28 -0.04 -2.11
H -0.86 1.62 -2.01
H -1.89 0.29 -1.50
H 1.84 0.69 -0.65
H 2.42 2.49 0.55

Bond lengths, start to saddle to product (Å; atoms in order): S3–H12 1.34, 1.67, 2.07; N5–H12 2.08, 1.25, 1.05


CC1(CC(O)Cl)COC1 → CC1(CC=O)COC1.Cl (loss of hydrogen chloride)

Start (Å)
C -0.33 -1.71 -0.21
C 0.46 -0.41 -0.16
C 0.00 0.58 0.89
C -1.37 1.19 0.66
O -1.41 2.41 1.31
Cl -2.69 0.12 1.29
C 1.98 -0.66 -0.19
O 2.05 -0.33 -1.59
C 0.70 0.18 -1.57
H 0.13 -2.38 -0.94
H -0.32 -2.20 0.77
H -1.36 -1.55 -0.49
H 0.03 0.14 1.89
H 0.69 1.43 0.90
H -1.60 1.28 -0.40
H -2.29 2.78 1.21
H 2.56 0.05 0.41
H 2.31 -1.68 0.00
H 0.10 -0.22 -2.38
H 0.69 1.27 -1.60

Saddle point (Å), 135 kJ/mol above the start
C -0.31 -1.58 -0.07
C 0.57 -0.35 -0.16
C 0.18 0.72 0.85
C -1.15 1.30 0.61
O -1.64 2.09 1.47
Cl -3.55 0.29 0.76
C 2.07 -0.67 -0.21
O 2.15 -0.33 -1.61
C 0.80 0.16 -1.60
H -0.00 -2.31 -0.82
H -0.23 -2.04 0.91
H -1.36 -1.34 -0.24
H 0.21 0.35 1.88
H 0.88 1.56 0.81
H -1.67 1.17 -0.34
H -2.64 2.03 1.30
H 2.70 -0.01 0.40
H 2.34 -1.71 -0.02
H 0.19 -0.31 -2.38
H 0.77 1.25 -1.72

Product (Å), +17 kJ/mol from the start
C -0.04 -1.63 0.20
C 0.71 -0.34 -0.09
C 0.31 0.77 0.87
C -1.14 1.11 0.73
O -1.93 1.10 1.64
Cl -4.47 1.81 0.00
C 2.22 -0.55 -0.28
O 2.10 -0.44 -1.71
C 0.74 0.02 -1.59
H 0.27 -2.41 -0.50
H 0.16 -1.98 1.21
H -1.12 -1.50 0.09
H 0.51 0.50 1.90
H 0.88 1.67 0.62
H -1.48 1.37 -0.29
H -3.56 1.52 0.89
H 2.84 0.24 0.13
H 2.61 -1.52 0.02
H 0.06 -0.53 -2.24
H 0.66 1.09 -1.80

Changing bonds at start, saddle and product (Å; atoms numbered as listed): C4–Cl6 1.81, 2.61, 3.48; O5–H16 0.96, 1.01, 1.84; Cl6–H16 2.70, 2.04, 1.30